Calculated reactions, lowest barriers found (gas phase, electronic energies; reactants and products apart; closed-shell steps only; ±2 kJ/mol)

{
  "reactant": "CC#CPCN.O=C(O)C1NO1",
  "reactions_kj_mol": [
    {
      "product": "C/C=C(/OC(=O)C1NO1)PCN",
      "reaction_energy": -77,
      "barrier": 159,
      "type": "addition"
    },
    {
      "product": "C=C=C(PCN)C(O)(O)C1NO1",
      "reaction_energy": 6,
      "barrier": 171,
      "type": "addition"
    }
  ]
}

* * *

{
  "reactant": "COC[C@@H]1C[C@@H]1/C=C/C(F)F",
  "reactions_kj_mol": [
    {
      "product": "CO/C=C/C/C=C\\CC(F)F",
      "reaction_energy": -41,
      "barrier": 155
    }
  ]
}

* * *

{
  "reactant": "C=C(C)[C@@H](C)[C@@H](C)P",
  "reactions_kj_mol": [
    {
      "product": "C=CP.CC=C(C)C",
      "reaction_energy": 95,
      "barrier": 240
    },
    {
      "product": "C[C@@H]1[C@@H](C)CP[C@@H]1C",
      "reaction_energy": -90,
      "barrier": 241
    },
    {
      "product": "C=C(C)/C(C)=C\\C.P",
      "reaction_energy": 88,
      "barrier": 293
    },
    {
      "product": "C[C@H]1PC(C)(C)[C@H]1C",
      "reaction_energy": -29,
      "barrier": 303
    },
    {
      "product": "C[C@H]1[C@H](P)CC1(C)C",
      "reaction_energy": 0,
      "barrier": 412
    }
  ]
}